Lowest calculated barriers found (electronic energies, gas phase; products apart)

{"reactant": "CCB(C)CC=O", "reactions_kcal_mol": [{"product": "C=COB(C)CC", "barrier": 11.6, "reaction_energy": -20.9, "error": 0.6, "type": "[1,3] shift of a group"}, {"product": "C=C.CBCC=O", "barrier": 33.9, "reaction_energy": 34.2, "error": 0.5, "type": "loss of ethylene"}, {"product": "CCC1CB(C)O1", "barrier": 46.7, "reaction_energy": -26.1, "error": 0.5}, {"product": "CCB1CC(C)O1", "barrier": 49.2, "reaction_energy": -23.5, "error": 0.5}, {"product": "CCB(C)/C=C\\O", "barrier": 51.2, "reaction_energy": 2.2, "error": 0.5, "type": "[1,3] hydrogen shift"}, {"product": "CB1CCC(O)C1", "barrier": 77.7, "reaction_energy": -6.7, "error": 0.5}]}


{"reactant": "COCC(C)(N)CC=S", "reactions_kcal_mol": [{"product": "C=CS.CO/C=C(/C)N", "barrier": 38.0, "reaction_energy": 22.0, "error": 0.6}, {"product": "C=C(CC=S)COC.N", "barrier": 71.0, "reaction_energy": 19.8, "error": 0.6, "type": "loss of ammonia"}, {"product": "C.COCC(=N)CC=S", "barrier": 88.8, "reaction_energy": 16.4, "error": 2.1, "type": "loss of methane"}, {"product": "CC(C)(N)COCC=S", "barrier": 93.0, "reaction_energy": 1.2, "error": 0.7}, {"product": "C.C=C(N)CC=S.C=O", "barrier": 100.6, "reaction_energy": 28.1, "error": 0.6}]}